Loss of acetic acid, calculated (gas phase, electronic energies; products apart; closed-shell steps only; machine-learned potential)

(barrier, reaction energy; kcal/mol)
CC(=O)OC(=O)CC(=O)Br>>CC(=O)O.O=C=CC(=O)Br  30.0 ± 0.7  17.8 ± 0.7
CC(=O)OC(=O)CC(=O)B(O)O>>CC(=O)O.O=C=CC(=O)B(O)O  30.1 ± 0.8  16.5 ± 0.8
CC(=O)OC(=O)CC(=O)Cl>>CC(=O)O.O=C=CC(=O)Cl  30.4 ± 0.7  18.1 ± 0.7
CC(=O)OC1(N)CC1>>CC(=O)O.N=C1CC1  34.6 ± 0.6  26.9 ± 0.6
C=CC(=C)OC(=C)O>>C#CC=C.CC(=O)O  49.4 ± 0.3  2.5 ± 0.3
CC(=O)OC1(N)CC1>>CC(=O)O.NC1=CC1  49.6 ± 0.6  39.9 ± 0.6
CNC(C)CC(=O)O>>C/C=N/C.CC(=O)O  98.4 ± 0.6  16.3 ± 0.6